Calculated start, saddle point and product (electronic energies, gas phase; ±0.03 eV)

CC(C)=COC/N=C/NO → C=NC(NO)C(C)(C)C=O ([3,3] sigmatropic shift)

22
reactant, positions in Å
C 1.25 2.07 1.27
C 0.23 1.52 0.33
C 0.57 1.54 -1.13
C -0.92 1.04 0.80
O -1.93 0.56 -0.02
C -2.06 -0.84 0.05
N -0.98 -1.49 -0.66
C -0.02 -1.93 0.04
N 1.12 -2.39 -0.56
O 1.00 -2.54 -1.95
H 0.94 1.98 2.31
H 1.45 3.12 1.07
H 2.20 1.54 1.15
H -0.27 1.21 -1.74
H 0.86 2.55 -1.44
H 1.42 0.88 -1.32
H -1.14 1.00 1.86
H -3.00 -1.08 -0.43
H -2.09 -1.16 1.10
H 0.02 -1.94 1.13
H 1.52 -3.23 -0.17
H 0.10 -2.19 -2.11

22
transition state, 1.28 eV above the reactant
C 1.41 1.28 1.10
C 0.22 1.04 0.23
C 0.41 1.29 -1.24
C -1.06 1.07 0.80
O -2.13 0.91 0.14
C -2.19 -1.05 -0.08
N -1.01 -1.31 -0.59
C 0.05 -1.15 0.22
N 1.30 -1.50 -0.28
O 1.28 -1.82 -1.66
H 1.17 1.15 2.16
H 1.79 2.29 0.95
H 2.20 0.58 0.83
H -0.50 1.05 -1.80
H 0.64 2.35 -1.39
H 1.24 0.70 -1.62
H -1.11 1.03 1.89
H -3.05 -1.09 -0.74
H -2.39 -1.16 0.99
H -0.01 -1.26 1.30
H 1.68 -2.30 0.21
H 0.32 -1.88 -1.85

22
product, -0.21 eV relative to the reactant
C 1.46 1.20 0.83
C 0.21 0.71 0.10
C 0.22 1.15 -1.36
C -0.97 1.34 0.82
O -1.81 2.05 0.32
C -2.15 -1.49 0.01
N -1.00 -1.36 -0.51
C 0.07 -0.81 0.32
N 1.30 -1.54 0.08
O 1.58 -1.58 -1.32
H 1.44 0.93 1.89
H 1.54 2.29 0.76
H 2.34 0.75 0.39
H -0.65 0.77 -1.89
H 0.19 2.24 -1.40
H 1.12 0.79 -1.85
H -1.01 1.11 1.91
H -2.95 -1.91 -0.58
H -2.37 -1.20 1.04
H -0.14 -0.97 1.39
H 1.14 -2.50 0.35
H 0.72 -1.77 -1.73

Changing bonds at start, saddle and product (Å; atoms numbered as listed): O5–C6 1.42, 1.97, 3.57; C2–C8 3.47, 2.20, 1.55


N[C@H]1[C@H]2[C@H](N=C=C=C(Cl)Cl)[C@@H]12 → N[C@@H]1[C@@H]2C=NC#CC(Cl)(Cl)[C@@H]12 ([1,5] shift of a group)

17
reactant, positions in Å
N 0.86 -2.93 -1.12
C -0.12 -1.88 -1.00
C 0.33 -0.46 -0.90
C 1.12 -0.56 0.37
N 1.27 0.63 1.16
C 0.49 1.58 1.10
C -0.22 2.64 1.14
C -1.08 3.62 1.03
Cl -2.41 3.58 -0.06
Cl -0.99 5.07 1.95
C -0.25 -1.15 0.29
H 0.48 -3.80 -0.79
H 1.11 -3.06 -2.09
H -1.06 -2.00 -1.53
H -0.00 0.42 -1.41
H 1.98 -1.20 0.43
H -1.12 -0.89 0.88

17
transition state, 2.27 eV above the reactant
N 0.49 -2.56 0.14
C -0.39 -1.59 -0.44
C 0.21 -0.26 -0.90
C 1.67 0.07 -0.80
N 2.10 1.16 -0.27
C 1.09 1.93 0.19
C 0.02 2.37 0.58
C -1.33 2.37 0.86
Cl -2.45 2.93 -0.32
Cl -1.88 2.41 2.48
C -0.62 -0.35 0.31
H 0.05 -3.03 0.92
H 0.75 -3.27 -0.53
H -1.20 -1.94 -1.08
H -0.25 0.16 -1.79
H 2.41 -0.61 -1.21
H -0.28 -0.17 1.32

17
product, -0.08 eV relative to the reactant
N -0.03 -2.38 0.19
C -0.58 -1.17 -0.35
C 0.37 -0.09 -0.82
C 1.83 0.16 -0.77
N 2.26 1.32 -0.35
C 1.22 2.06 0.08
C 0.10 2.33 0.51
C -1.05 1.39 0.68
Cl -2.31 1.68 -0.55
Cl -1.79 1.51 2.30
C -0.36 0.05 0.50
H -0.68 -2.81 0.83
H 0.16 -3.05 -0.55
H -1.49 -1.21 -0.94
H -0.10 0.54 -1.57
H 2.58 -0.56 -1.09
H 0.27 -0.17 1.35

Changing bonds at start, saddle and product (Å; atoms numbered as listed): C4–C11 1.50, 2.58, 2.53; C8–C11 4.90, 2.86, 1.52


CC(=O)/C(C)=C(\C)SCS → C=C(SCS)/C(C)=C(/C)O ([1,5] hydrogen shift)

22
reactant, positions in Å
C 0.23 -3.06 -1.38
C 0.80 -1.96 -0.51
O 1.70 -2.21 0.27
C 0.21 -0.60 -0.68
C -0.40 -0.27 -2.02
C 0.16 0.28 0.34
C 0.66 0.06 1.74
S -0.66 1.81 0.01
C -0.32 2.83 1.47
S -1.01 4.47 1.20
H 0.70 -3.03 -2.36
H -0.84 -2.96 -1.52
H 0.46 -4.02 -0.91
H -1.49 -0.36 -2.00
H -0.17 0.76 -2.30
H -0.02 -0.92 -2.80
H 1.49 0.74 1.96
H 1.03 -0.95 1.85
H -0.13 0.25 2.46
H 0.75 2.97 1.59
H -0.74 2.39 2.37
H -2.29 4.09 1.17

22
transition state, 1.23 eV above the reactant
C 0.34 -2.95 -1.38
C 0.63 -1.84 -0.41
O 1.08 -2.20 0.74
C 0.31 -0.51 -0.73
C -0.28 -0.19 -2.07
C 0.23 0.39 0.35
C 0.92 0.16 1.57
S -0.95 1.67 0.17
C -0.61 2.75 1.58
S -1.43 4.34 1.34
H 1.02 -2.88 -2.23
H -0.68 -2.89 -1.76
H 0.50 -3.90 -0.89
H -1.35 -0.40 -2.12
H -0.15 0.87 -2.31
H 0.20 -0.76 -2.86
H 2.00 0.05 1.47
H 0.90 -1.22 1.44
H 0.62 0.71 2.45
H 0.46 2.96 1.62
H -0.93 2.30 2.51
H -2.68 3.88 1.47

22
product, 0.36 eV relative to the reactant
C 0.17 -2.97 -1.32
C 0.19 -1.80 -0.41
O -0.02 -2.21 0.88
C 0.36 -0.50 -0.74
C 0.57 0.00 -2.14
C 0.32 0.52 0.33
C 1.26 0.62 1.28
S -1.11 1.54 0.21
C -0.92 2.65 1.62
S -2.32 3.79 1.69
H 0.38 -2.71 -2.35
H -0.81 -3.45 -1.27
H 0.90 -3.70 -0.98
H -0.14 0.79 -2.38
H 1.57 0.43 -2.25
H 0.46 -0.78 -2.89
H 2.11 -0.04 1.24
H 0.04 -1.43 1.45
H 1.23 1.36 2.07
H -0.03 3.27 1.49
H -0.84 2.08 2.54
H -3.25 2.86 1.87

Bond lengths, start to saddle to product (Å; atoms in order): C7–H18 1.08, 1.38, 2.40; O3–H18 2.13, 1.22, 0.96